Lowest calculated barriers found (gas phase, no zero-point energy; reactants and products apart; closed-shell steps only)

reaction, reaction energy, barrier (kcal/mol)
C=CC1=C(C)OC(=C)C1=N>>C=C[C@@]12C[C@@H]1OC(=C)C2=N  +22.5 ± 0.7  74.6 ± 2.1
C=CC1=C(C)OC(=C)C1=N>>C=CO/C(C)=C(\C#N)C=C  +14.1 ± 0.7  101.2 ± 0.7
C=CC1=C(C)OC(=C)C1=N>>C=C/C=C(\C)OC(=C)C#N  +16.7 ± 0.7  106.2 ± 0.7
C=CC1=C(C)OC(=C)C1=N>>C=C1CC=C(C(C)=O)C1=N  -10.5 ± 0.7  131.4 ± 2.2
FC1(F)CNC1.N/C(Br)=C/Cl>>FC1(F)CNC1.N=C(Br)CCl  -7.9 ± 0.8  27.6 ± 0.8
CCC(C)C(=S)C(=O)CS>>CC[C@@H](C)[C@]1(S)SCC1=O  -3.3 ± 0.7  34.0 ± 0.7
CCC(C)C(=S)C(=O)CS>>CCC(C)/C(S)=C(\O)C=S  +1.9 ± 0.7  44.4 ± 2.1
CCC(C)C(=S)C(=O)CS>>CC[C@@H](C)[C@H]1SSCC1=O  -18.1 ± 0.7  44.4 ± 0.7
CCC(C)C(=S)C(=O)CS>>C/C=C(\S)C(=O)CS.C=C  +24.1 ± 0.7  48.3 ± 0.7
CCC(C)C(=S)C(=O)CS>>C=CCC.O=C(C=S)CS  +30.7 ± 0.7  65.0 ± 0.7
CCC(C)C(=S)C(=O)CS>>CC[C@@H](C)[C@@H]1S[C@H](S)C1=O  -2.7 ± 0.7  65.3 ± 0.7
CCC(C)C(=S)C(=O)CS>>C/C=C/C.OC(=C=S)CS  +43.5 ± 0.7  70.0 ± 0.7
CCC(C)C(=S)C(=O)CS>>C=S.CCC(C)C(=S)C=O  +30.8 ± 0.7  112.6 ± 0.7
CN1[C@@H]2N[C@@]21S.Cc1nc(=O)os1>>CC(NC(=O)S[C@]12N[C@H]1N2C)=S=O  -4.0 ± 0.9  32.5 ± 0.9
CO[C-]1[S+]2OC12N>>COC(=S)C(N)=O  -57.3 ± 0.5  16.5 ± 2.1
CO[C-]1[S+]2OC12N>>COC(=C=[NH2+])S[O-]  +15.3 ± 0.5  27.4 ± 0.5
CC(CO)OCBr>>C=CCO.OCBr  +21.5 ± 0.5  66.4 ± 0.5
CC(CO)OCBr>>C/C=C/O.OCBr  +16.0 ± 0.5  72.3 ± 0.5
CC(CO)OCBr>>C=C(C)OCBr.O  +12.3 ± 0.5  75.3 ± 0.5
CC(CO)OCBr>>CBr.CC(=O)CO  +1.1 ± 0.5  90.2 ± 0.5
CC(CO)OCBr>>CCC(O)OCBr  -6.9 ± 0.5  107.8 ± 0.5
CC(CO)OCBr>>C=O.CCOCBr  +21.7 ± 0.5  111.7 ± 0.5
N/C=C(\P)CO>>N=CC(P)CO  0.0 ± 0.4  64.8 ± 0.4
N/C=C(\P)CO>>C=O.N/C=C\P  +20.4 ± 0.4  69.7 ± 0.4
N/C=C(\P)CO>>NCC1(P)CO1  +18.1 ± 0.4  79.1 ± 0.5
N/C=C(\P)CO>>N/C=C(\P)C=O.[H][H]  +16.2 ± 0.4  86.8 ± 0.4
N/C=C(\P)CO>>CO.NC=C=P  +37.0 ± 0.4  92.3 ± 0.4
CO/C(F)=C(/C(C)=N)N(C)C>>C=C(N)/C(=C(\F)OC)N(C)C  +6.1 ± 0.8  66.2 ± 0.8
CO/C(F)=C(/C(C)=N)N(C)C>>C.CO/C(F)=C(/C#N)N(C)C  +6.6 ± 0.8  94.1 ± 2.1